Calculated reaction energies (gas phase, electronic energies; products apart; machine-learned potential, ±0.4 kcal/mol)

COC1(C)SC1=S
→ C=C(OC)C(=S)S: ΔE -1.3 kcal/mol
→ CSC(=S)C(C)=O: ΔE -20.2 kcal/mol
→ COC(=S)C(C)=S: ΔE -8.8 kcal/mol
→ C=O.CC1=C(S)S1: ΔE 44.1 kcal/mol  (loss of formaldehyde)

C=C1CN=C1N
→ C=C=C(N)N=C: ΔE 19.1 kcal/mol  (ring opening)
→ C=C1CNC1=N: ΔE 0.2 kcal/mol  ([1,3] hydrogen shift)
→ CC12CN1C2=N: ΔE 26.2 kcal/mol
→ C=CCN=C=N: ΔE -3.8 kcal/mol
→ CC1=CN=C1N: ΔE 27.1 kcal/mol  ([1,3] hydrogen shift)